Calculated start, saddle point and product (gas phase, no zero-point energy; machine-learned potential, ±0.6 kcal/mol)

C=C(C)C(C=N)=C(C)C → C=C(C)C(=CN)C(=C)C ([1,5] hydrogen shift)

Start (Å)
C 0.101 2.338 -0.590
C -0.300 1.387 0.257
C -0.702 1.685 1.672
C -0.413 -0.039 -0.174
C -1.791 -0.428 -0.512
N -2.119 -1.487 -1.155
C 0.649 -0.874 -0.205
C 0.561 -2.316 -0.617
C 2.027 -0.423 0.182
H 0.381 2.096 -1.606
H 0.159 3.373 -0.282
H -0.034 1.175 2.368
H -0.680 2.752 1.877
H -1.708 1.312 1.873
H -2.545 0.297 -0.191
H -3.130 -1.513 -1.268
H -0.315 -2.803 -0.200
H 0.461 -2.400 -1.699
H 1.462 -2.847 -0.310
H 2.395 -1.040 1.004
H 2.713 -0.577 -0.653
H 2.066 0.623 0.471

Saddle point (Å), 28.2 kcal/mol above the start
C 0.318 2.312 -0.797
C -0.261 1.453 0.047
C -0.757 1.883 1.398
C -0.400 0.016 -0.318
C -1.695 -0.533 -0.376
N -1.938 -1.789 -0.717
C 0.686 -0.866 -0.282
C 0.558 -2.203 -0.749
C 1.950 -0.475 0.432
H 0.672 1.988 -1.766
H 0.443 3.355 -0.537
H -0.222 1.345 2.183
H -0.620 2.952 1.549
H -1.815 1.649 1.526
H -2.513 0.085 -0.017
H -2.841 -2.112 -0.388
H -0.791 -2.389 -0.517
H 0.258 -2.327 -1.787
H 1.348 -2.884 -0.452
H 2.298 -1.316 1.032
H 2.736 -0.249 -0.290
H 1.825 0.396 1.072

Product (Å), -3.6 kcal/mol from the start
C 0.891 1.946 -0.756
C -0.191 1.432 -0.150
C -1.256 2.343 0.392
C -0.375 -0.017 -0.014
C -1.539 -0.535 0.434
N -1.848 -1.884 0.506
C 0.757 -0.930 -0.333
C 0.728 -1.735 -1.399
C 1.903 -0.935 0.641
H 1.654 1.313 -1.186
H 1.019 3.016 -0.846
H -1.434 2.159 1.452
H -0.962 3.383 0.267
H -2.204 2.198 -0.130
H -2.354 0.116 0.718
H -2.478 -2.144 1.245
H -1.068 -2.510 0.398
H -0.109 -1.723 -2.083
H 1.543 -2.415 -1.609
H 2.699 -1.601 0.313
H 2.308 0.068 0.765
H 1.556 -1.258 1.624

Changing bonds at start, saddle and product (Å; atoms numbered as listed): C8-H17 1.09, 1.38, 2.66; N6-H17 2.43, 1.31, 1.01